Isomers by computed energy, kcal/mol (electronic energies, gas phase; best shapes found)

C/C(C=N)=P\O  0.0
C/C(C=N)=[PH+]/[O-]  11.3 ± 0.4
[C-]#[N+]C(C)PO  12.4 ± 0.4
CC1(P=O)CN1  14.6 ± 0.4
CC12CN1P2O  16.3 ± 0.4
CC1(PO)C=N1  33.2 ± 0.4

c1csc(-c2ccncc2)c1  0.0
C=C=CC(=S)c1ccncc1  47.4 ± 0.8
S=CCC#Cc1ccncc1  52.8 ± 0.8
C1=CC2(SC1)C1=C2C=NC=C1  72.5 ± 0.8
C1=CN=CCC=1c1cccs1  72.6 ± 0.8

C=CB1CC(OC)=C(O)N1  0.0
C=CB1CC(OC)C(O)=N1  0.8 ± 0.7
C=C[B-]12CC1(OC)C(=O)[NH2+]2  27.1 ± 0.7
C=C[B-]1=NC([OH2+])=C(OC)C1  73.8 ± 0.9

CC1(C)SC1(C)CF  0.0
C[C@@H]1CS[C@@]1(C)CF  2.6 ± 0.6
C/C(=C\F)C(C)(C)S  5.8 ± 0.6
CC(C)(C)C(=S)CF  6.0 ± 0.6
C=C(C)C(C)(S)CF  7.3 ± 0.6
C=C(CF)C(C)(C)S  8.1 ± 0.6
CSC(CF)=C(C)C  8.1 ± 0.6
CC(C)=[S+][C-](C)CF  40.8 ± 0.6

Oc1ccc(-c2ccco2)s1  0.0
O=C=C/C=C(\S)c1ccco1  21.1 ± 0.8
O=C/C=C\C(=S)c1ccco1  22.8 ± 0.8

C#CCC=C=C=O  0.0
C#C/C=C(/O)C#C  3.1 ± 0.3
C#CC1C=C1C=O  18.8 ± 0.3
C#CC1C=C1[C]O  66.6 ± 0.3